[R]CP(=O)(OC)OC (loss of formaldehyde): computed barriers against R (gas phase, no zero-point energy; products apart; closed-shell steps only; lowest routes found; machine-learned potential, ±0.6 kcal/mol)

R = acetamido: COP(=O)(CNC(C)=O)OC → C=O.CO[PH](=O)CNC(C)=O

| R | barrier relative to R = H (kcal/mol) | reaction energy (kcal/mol) |
|---|---|---|
| H | 0 | 46 |
| fluoro | -1 | 46 |
| trifluoromethyl | 6 | 46 |
| ethyl | 1 | 46 |
| acetamido | 3 | 47 |
| chloromethyl | 0 | 47 |
| chloro | -1 | 45 |
| methoxymethyl | 5 | 46 |
| methyl | -1 | 46 |
| bromo | 7 | 46 |
(R = H: 96 kcal/mol)